Loss of ethanol: 6 computed examples (gas phase, no zero-point energy; products apart; closed-shell steps only; from a machine-learned potential, ±0.6 kcal/mol)

(reaction energy; kcal/mol)
- CCON(C)CC(C)C → C/N=C/C(C)C.CCO: -18.4
- CCON(C)CC(C)C → C=NCC(C)C.CCO: -15.1
- CCO[C@@]1(N)CN(C)[C@@H]1C → CC1C(=N)CN1C.CCO: +17.1
- C[Si](C)(N)CCO → CCO.C[Si](C)=N: +49.9
- CCSN(CC)C(C)O → C/C=N/SCC.CCO: +16.4
- C[Si](C)(N)CCO → C=[Si](C)N.CCO: +51.9